Calculated reactions, lowest barriers found (gas phase, electronic energies; products apart; closed-shell steps only)

{"reactant": "C=NO[C@H](N)[C@H](C)O", "reactions_ev": [{"product": "CC(O)C=N.CN=O", "barrier": 2.48, "reaction_energy": 1.36, "error": 0.03}, {"product": "C/C(O)=C/N.CN=O", "barrier": 2.61, "reaction_energy": 1.29, "error": 0.02}, {"product": "C=CC(N)ON=C.O", "barrier": 3.4, "reaction_energy": 0.78, "error": 0.02, "type": "loss of water"}]}
{"reactant": "C=C(Cl)C(O)(CN)CBr", "reactions_ev": [{"product": "Br.C=C(Cl)C(=O)CCN", "barrier": 2.15, "reaction_energy": 0.47, "error": 0.03, "type": "loss of hydrogen bromide"}, {"product": "C/C(Cl)=C(\\O)CBr.C=N", "barrier": 2.23, "reaction_energy": 0.97, "error": 0.03}, {"product": "C/C(Cl)=C(/O)CBr.C=N", "barrier": 2.45, "reaction_energy": 0.91, "error": 0.03}, {"product": "C#CC(O)(CN)CBr.Cl", "barrier": 3.04, "reaction_energy": 1.45, "error": 0.03, "type": "loss of hydrogen chloride"}, {"product": "C=C(Cl)C(=O)CBr.CN", "barrier": 3.06, "reaction_energy": 0.86, "error": 0.11, "type": "loss of methylamine"}, {"product": "C=C(Cl)/C(=C\\Br)CN.O", "barrier": 3.39, "reaction_energy": 0.85, "error": 0.03, "type": "loss of water"}, {"product": "C=CCl.NCC(=O)CBr", "barrier": 3.88, "reaction_energy": 0.79, "error": 0.03}]}
{"reactant": "CC[C@H](C)[C@H](O)[C@H](C)N", "reactions_ev": [{"product": "CCC(C)/C=C(\\C)N.O", "barrier": 3.21, "reaction_energy": 0.35, "error": 0.03, "type": "loss of water"}, {"product": "CC(N)C=O.CCCC", "barrier": 3.79, "reaction_energy": 0.57, "error": 0.03}]}
{"reactant": "B[C@H]1C(CC)=C[C@@H]2N[C@H]12", "reactions_ev": [{"product": "[BH2-]=C1C(CC)=C[C@@H]2[NH2+][C@H]12", "barrier": 1.89, "reaction_energy": 0.49, "error": 0.03, "type": "hydrogen shift"}, {"product": "BC1=C(CC)C=CC1N", "barrier": 2.34, "reaction_energy": -0.93, "error": 0.09}, {"product": "B/C=C(\\C=C/C=N)CC", "barrier": 2.46, "reaction_energy": -0.09, "error": 0.09}, {"product": "BC1CC(=N)C=C1CC", "barrier": 2.7, "reaction_energy": -0.96, "error": 0.09}, {"product": "B[C@@H]1C=NC=C[C@@H]1CC", "barrier": 2.9, "reaction_energy": -0.56, "error": 0.03}]}